Computed reactions, easiest found (electronic energies, gas phase; products apart; closed-shell steps only; ±0.6 kcal/mol)

reaction, barrier, reaction energy (kcal/mol)
C=CCOP(OC)OC -> C=CC=O.COPOC | 69.5 | 33.9
C=CCOP(OC)OC -> C/C=C/OP(OC)OC | 77.0 | -4.6
C=CCOP(OC)OC -> C=C=C.COP(O)OC | 77.8 | 22.8
C=CCOP(OC)OC -> C=CCOPOC.C=O | 85.2 | 42.2
C=CCOP(OC)OC -> COP(/C=C\CO)OC | 87.1 | 17.2
C=CCOP(OC)OC -> COP1OCCCCO1 | 95.6 | -23.1
COP(OC)OCBr -> C=O.COP(Br)OC | 38.5 | 14.6
COP(OC)OCBr -> COCOP(Br)OC | 61.0 | 0.0
COP(OC)OCBr -> Br.COP1OCCO1 | 68.3 | -0.4
COP(OC)OCBr -> COCBr.COP=O | 69.5 | 16.9
COP(OC)OCBr -> C=O.COPOCBr | 72.6 | 43.0
COP(OC)OCBr -> COP1CO1.OCBr | 77.5 | 44.6
COP(OC)OCN(C)C -> COP(O)OCCN(C)C | 62.4 | -7.3
COP(OC)OCN(C)C -> CN(C)C=O.COPOC | 66.2 | 20.3
COP(OC)OCN(C)C -> C.CN(C)C=O.COP=O | 81.2 | 0.6
COP(OC)OCN(C)C -> C.C=O.CN(C)COP=O | 83.3 | 25.0
COP(OC)OCN(C)C -> CO.COP1CN(C)CO1 | 84.4 | 26.1
COP(OC)OCN(C)C -> CCN(C)OP(OC)OC | 96.2 | 27.2
CC#CCOP(OC)OC -> C=C=C(C)OP(OC)OC | 69.8 | -0.8
CC#CCOP(OC)OC -> C=O.CC#CCOPOC | 70.6 | 42.5
CC#CCOP(OC)OC -> CC#CC=O.COPOC | 81.7 | 37.1
COP(OC)OCC(C)=O -> COP1OCC(C)(OC)O1 | 41.4 | -6.1
COP(OC)OCC(C)=O -> C=O.COP1OCC(C)O1 | 68.9 | 11.8
COP(OC)OCC(C)=O -> COP(OC)O/C=C(\C)O | 69.3 | 11.0
COP(OC)OCC(C)=O -> C=C(O)COP(OC)OC | 72.0 | 10.6
COP(OC)OCC(C)=O -> C=O.COPOCC(C)=O | 72.6 | 42.5
COP(OC)OCCO -> CC=O.COP(O)OC | 69.3 | 1.6
COP(OC)OCCO -> C=CO.COP(O)OC | 72.1 | 10.8
COP(OC)OCCO -> C=COP(OC)OC.O | 75.4 | 11.4
COP(OC)OCCO -> C.COP=O.O=CCO | 89.7 | 18.2
COP(OC)OCCO -> C=O.COP(OC)OC | 93.2 | 22.4
COP(OC)OCCO -> COP(OC)OCC=O.[H][H] | 93.8 | 27.4